Loss of water: 25 computed examples (gas phase, no zero-point energy; products apart, ions in contact; closed-shell steps only)

(barrier, reaction energy; kcal/mol)
C=C1CC(O)N1 → C=C1CC=N1.O: 63.5 ± 0.4, 19.6 ± 0.4
OC1CCC([SiH3])=N1 → O.[SiH3]C1=CCC=N1: 61.6 ± 0.5, 11.9 ± 0.5
CCC/C(C)=C/C(C)(O)Cl → C=C(/C=C(/C)Cl)CCC.O: 70.2 ± 0.7, 14.4 ± 0.7
C/N=C/CCNO → C/N=C/CC=N.O: 61.7 ± 0.5, -26.3 ± 0.5
CC1=CO[C@H](Cl)[C@@]1(C)O → C=C1C(C)=COC1Cl.O: 64.6 ± 0.7, 12.1 ± 0.6
CC(O)NPN → C=CNPN.O: 63.4 ± 0.4, 15.1 ± 0.4
CC[C@H](O)[C@H](C)[C@H](C)O → C=C[C@@H](C)[C@@H](O)CC.O: 70.8 ± 0.4, 15.5 ± 0.4
C[Si](C)(C)C1=C([O-])OC(=O)C1OO → C[Si](C)(C)C12OC1=C([O-])OC2=O.O: 25.1 ± 0.9, -10.1 ± 0.9
NCC1=CC1O → NC=C1C=C1.O: 65.1 ± 0.4, 22.7 ± 0.4
OCC1=CC1O → O.OC=C1C=C1: 65.2 ± 0.2, 22.7 ± 0.2
C=C1C(=N)[C@H](C)C[C@@H]1O → C=C1C=CC(C)C1=N.O: 69.3 ± 0.6, 8.4 ± 0.6
CN/C(C)=C(\Cl)C(O)S → CN/C(C)=C(\Cl)C=S.O: 39.0 ± 0.6, 1.9 ± 0.6
CC[C@H](C=O)[C@@](C)(N)O → CCC(C=O)C(C)=N.O: 53.6 ± 0.6, 12.7 ± 0.6
C[C@]1(N)CC(O)(O)[C@@H]1N → C[C@]1(N)CC(=O)[C@@H]1N.O: 49.3 ± 0.7, 9.8 ± 0.6
OCCCSC[SiH3] → C=CCSC[SiH3].O: 70.9 ± 0.5, 14.3 ± 0.5
C[C@H]1C[C@@H](O)SCO1 → CC1C=CSCO1.O: 71.0 ± 0.6, 12.6 ± 0.6
CC(Br)C(=O)C(C)(O)O → CC(=O)C(=O)C(C)Br.O: 43.5 ± 0.6, 10.1 ± 0.6
CC/C(Cl)=N/C(C)(N)O → CC/C(Cl)=N/C(C)=N.O: 53.5 ± 0.6, 8.8 ± 0.6
CN(O)C(C=O)C(=O)F → C=NC(C=O)C(=O)F.O: 62.3 ± 0.6, -19.4 ± 0.6
C[C@H](O)[C@](C)(O)C(=O)O → C=C(C(=O)O)C(C)O.O: 74.2 ± 0.4, 16.1 ± 0.4
CC(O)C#CCO → C=CC#CCO.O: 70.2 ± 0.3, 11.2 ± 0.3
C[C@H]1C[C@@]1(O)[C@@H](O)Cl → CC1C/C1=C(\O)Cl.O: 86.4 ± 0.6, 27.1 ± 0.6
C[C@](N)(O)[C@@]1(C)COCO1 → CC(=N)C1(C)COCO1.O: 57.9 ± 0.8, 14.6 ± 0.7
CC([SiH3])=C=C=CC(C)O → CC=C=C=C=C(C)[SiH3].O: 72.7 ± 0.6, 19.9 ± 0.6
CN/C(C)=C(\Cl)C(O)S → C=C(NC)/C(Cl)=C/S.O: 50.4 ± 0.6, 9.7 ± 0.6